Isomers, calculated energies in kcal/mol (gas phase, electronic energies; best shapes found; ±0.6 kcal/mol)

CS[C@H](NN)[C@H](C)O < CS[C@@H](O)[C@@H](C)NN < CS[C-]([NH2+]N)C(C)O
0, 3, 47